Isomers by computed energy, kJ/mol (gas phase, electronic energies; best shapes found; ±3 kJ/mol)

| isomer | energy |
|---|---|
| CCC(C)(CS)CC=N | 0 |
| CC[C@@]1(C)C[C@@H](N)[C@@H]1S | 9 |
| CC[C@@H](C)C[C@@H](N)C=S | 9 |

| isomer | energy |
|---|---|
| CSC(C)CCl | 0 |
| CSCC(C)Cl | 0 |
| CCC(Cl)SC | 1 |
| CCC(C)SCl | 8 |

| isomer | energy |
|---|---|
| CCC(Cl)C(C)C | 0 |
| CC[C@@H](C)[C@@H](C)Cl | 2 |
| CC(C)C(C)CCl | 10 |

| isomer | energy |
|---|---|
| C=C(Br)CC([O-])CC#N | 0 |
| C=C(Br)CC(O)[CH-]C#N | 25 |
| C=C(Br)[CH-]C(O)CC#N | 29 |
| N#CCC1C[C-](Br)CO1 | 56 |

| isomer | energy |
|---|---|
| C/C=C1\CC(O)=NN1CC | 0 |
| CC/N=C(/CC)COC#N | 41 |
| C=C(CC)N(CC)N=C=O | 54 |

| isomer | energy |
|---|---|
| C=C(CC#N)CC([O-])CC#N | 0 |
| C=C([CH-]C(O)CC#N)CC#N | 57 |
| N#CC[C-]1COC(CC#N)C1 | 109 |